Lowest calculated barriers found (gas phase, electronic energies; from a machine-learned potential, ±2 kJ/mol)

**C=CCCS(=O)[O-]**
→ C=CC/C=S(\[O-])O: barrier 195 kJ/mol, ΔE 154 kJ/mol  ([1,3] hydrogen shift)
→ C=CC/C=S(/[O-])O: barrier 201 kJ/mol, ΔE 154 kJ/mol  ([1,3] hydrogen shift)
→ CC1CC=S([O-])O1: barrier 271 kJ/mol, ΔE 125 kJ/mol
→ C=CCOS(=C)[O-]: barrier 301 kJ/mol, ΔE 188 kJ/mol  ([3,3] sigmatropic shift)